Partners for C=Cc1ccc(F)cc1: lowest calculated barriers found (electronic energies, gas phase; relative to separate molecules; from a machine-learned potential, ±0.8 kcal/mol)

phosphaethene: FC1=CC2PCCC=C2C=C1, barrier 14.6 kcal/mol, ΔE -18.6 kcal/mol
vinyl alcohol: CC(CC=O)c1ccc(F)cc1, barrier 26.6 kcal/mol, ΔE -31.1 kcal/mol
aniline: C[C@@H](c1ccc(F)cc1)[C@@H]1C=CC=CC1=N, barrier 42.1 kcal/mol, ΔE 4.2 kcal/mol
dimethylamine: CC(c1ccc(F)cc1)N(C)C, barrier 47.7 kcal/mol, ΔE -20.0 kcal/mol
hydrogen bromide: C/C=C1/C=CC(F)=CC1Br, barrier 22.2 kcal/mol, ΔE 7.1 kcal/mol
silane: FC1=CC/C(=C\C[SiH3])C=C1, barrier 41.6 kcal/mol, ΔE -1.2 kcal/mol
furan: FC1=C[C@@H]2C(=CC[C@H]3C=CO[C@H]32)C=C1, barrier 38.0 kcal/mol, ΔE -0.1 kcal/mol
hydrogen cyanide: FC1=CC2N=CCC=C2C=C1, barrier 33.0 kcal/mol, ΔE 3.8 kcal/mol